Calculated reactions (gas phase, electronic energies; relative to separate molecules; machine-learned potential)

**C=C(O)C(C)=N.Cl/C=N\Cl**

| product | barrier (kJ/mol) |
|---|---|
| CC(=N)C(=O)CC(Cl)NCl | 118 ± 3 |
| CC(=N)C(=O)CN(Cl)CCl | 219 ± 3 |
| C/C(O)=C(/C)N/C(Cl)=N/Cl | 241 ± 3 |


**C=C(CC)/N=C(/Br)OC**

| product | barrier (kJ/mol) |
|---|---|
| CCC(CC)=NC(=O)Br | 221 ± 3 |


**OCC1=CC=COC1**

| product | barrier (kJ/mol) |
|---|---|
| C=C(/C=C\C=O)CO | 108 ± 1 |
| OCC1=COCC=C1 | 213 ± 1 |
| C=C1C=CC(O)OC1 | 296 ± 2 |
| C1=COCC2(C1)CO2 | 308 ± 1 |
| OC[C@@H]1C=C[C@H]2O[C@@H]12 | 310 ± 1 |


**CC1(F)CNCS1**

| product | barrier (kJ/mol) |
|---|---|
| C=NCC(C)=S.F | 191 ± 2 |
| C=NCC(C)(F)S | 195 ± 2 |
| CC1=CNCS1.F | 229 ± 2 |
| C=C1CNCS1.F | 257 ± 2 |
| C=C(F)CNCS | 319 ± 2 |
| C/C(F)=C/NCS | 338 ± 2 |
| FC1CNCSC1 | 449 ± 2 |